Computed reactant, transition state and product (electronic energies, gas phase; from a machine-learned potential, ±0.02 eV)

C=C(N)C(C)C(N)=O → C[C@H]1C(=O)N[C@]1(C)N

18
reactant, positions in Å
C 0.476 -1.618 1.006
C 0.558 -0.283 0.913
N 0.707 0.548 2.022
C 0.530 0.475 -0.389
C 0.801 -0.373 -1.629
C -0.797 1.208 -0.595
N -1.899 0.546 -0.165
O -0.849 2.291 -1.147
H 0.481 -2.111 1.968
H 0.458 -2.236 0.124
H 0.324 1.473 1.917
H 0.454 0.134 2.904
H 1.281 1.264 -0.335
H 1.764 -0.873 -1.546
H 0.813 0.270 -2.507
H 0.030 -1.128 -1.771
H -2.800 0.940 -0.362
H -1.821 -0.353 0.274

18
transition state, 1.66 eV above the reactant
C -0.219 -1.255 1.158
C 0.507 -0.066 0.858
N 1.002 0.695 1.814
C 0.424 0.498 -0.497
C 0.759 -0.469 -1.630
C -1.071 1.018 -0.732
N -1.986 0.337 -0.086
O -1.135 1.966 -1.524
H -0.220 -1.566 2.197
H -0.065 -2.065 0.456
H 1.313 1.629 1.608
H 0.949 0.411 2.776
H 1.043 1.391 -0.573
H 1.781 -0.839 -1.558
H 0.644 0.064 -2.570
H 0.074 -1.314 -1.636
H -2.916 0.650 -0.333
H -1.268 -0.735 0.771

18
product, 0.20 eV relative to the reactant
C -0.375 -1.341 0.892
C -0.038 0.125 0.724
N 0.859 0.529 1.772
C 0.426 0.575 -0.695
C 0.752 -0.456 -1.753
C -0.940 1.261 -0.803
N -1.237 0.974 0.504
O -1.557 1.809 -1.680
H -0.858 -1.503 1.857
H 0.532 -1.941 0.863
H 1.016 1.528 1.742
H 0.486 0.299 2.683
H 1.229 1.308 -0.608
H 1.666 -0.991 -1.506
H 0.891 0.038 -2.713
H -0.053 -1.179 -1.868
H -2.128 0.997 0.973
H -1.054 -1.679 0.114

Changing bonds at start, saddle and product (Å; atoms numbered as listed): N7-H18 1.00, 1.55, 2.69; C1-H18 2.72, 1.23, 1.09; C2-N7 2.81, 2.70, 1.49